Easiest reactions found, calculated (electronic energies, gas phase; products apart; from a machine-learned potential, ±0.03 eV)

product, barrier, reaction energy (eV)

Reactions of CC#C[C@@]1(OC)N[C@]1(C)CF
C=C(CF)NC(=C=CC)OC	2.05	-0.10
CC#CC1=NC1(C)CF.CO	2.78	1.06  (loss of methanol)
CC#C/C(=N\C(C)CF)OC	3.16	-0.85
C=C(CF)C(N)(C#CC)OC	3.19	-0.25